Loss of ammonia: 10 computed examples (electronic energies, gas phase; products apart; closed-shell steps only; machine-learned potential)

(barrier, reaction energy; kcal/mol)
NONC(CO)CC#CCl | N.[O-]/[NH+]=C(\CO)CC#CCl | 30.8 ± 2.1 | -24.9 ± 0.7
C[C@H](S)CS[C@@H](N)O | CC(S)CSC=O.N | 39.4 ± 0.6 | 2.7 ± 0.6
CC[C@](N)(O)[C@H](N)F | CCC(=O)C(N)F.N | 43.8 ± 0.6 | 11.4 ± 0.6
CCC(C)NPNN | CCC(C)NP=N.N | 52.6 ± 0.6 | -19.1 ± 0.6
CC/C=C(/C)C(C)N | C/C=C/C(C)=C/C.N | 57.0 ± 0.6 | 9.0 ± 0.6
COCC1(C)CN(N)CC1=O | COCC1(C)CN=CC1=O.N | 61.1 ± 0.8 | -13.1 ± 0.8
C[C@H]1C[SiH2][C@]1(C)N | C=C1[SiH2]CC1C.N | 71.2 ± 0.5 | 15.5 ± 0.5
CPCOCCN | C=COCPC.N | 72.6 ± 0.5 | 12.1 ± 0.5
N=C[C@H]1C[C@](N)(F)C(=O)N1 | N.N=CC1C=C(F)C(=O)N1 | 73.5 ± 0.7 | 24.7 ± 0.7
CN(N)C(F)CN=O | C=NC(F)CN=O.N | 82.9 ± 0.6 | -7.0 ± 0.6